OCCC1CO1 with 6 partners: lowest calculated barriers found (gas phase, no zero-point energy; reactants and products apart; closed-shell steps only)

barrier and reaction energy in kJ/mol
hydroxyborane → OBOCCC1CO1.[H][H]   102 ± 2   -112 ± 2
formonitrile oxide → O/N=C\OCCC1CO1   121 ± 3   -108 ± 3
methanethiol → CSC(CO)CCO   211 ± 2   -136 ± 2
water → OCCC(O)CO   213 ± 1   -102 ± 1
hydrazine → NNCC(O)CCO   214 ± 2   -136 ± 2
trimethylphosphine → CP(C)(C)=CC(O)CCO   298 ± 3   -52 ± 3